Isomers, calculated energies in kJ/mol (gas phase, electronic energies; best shapes found)

O=C1SCNN2CCC12Cl < C=NN1CCC1(Cl)C(=O)S < C=NN1CCC1(Cl)C(O)=S < O=CC1(Cl)CCN1NC=S < O/C1=C(\Cl)CC/N=N\CS1
0, 32 ± 3, 38 ± 3, 40 ± 3, 62 ± 3

---

CC([O-])(C#N)CC#N < CC(O)(C#N)[CH-]C#N < [CH2-]C(O)(C#N)CC#N
0, 30 ± 2, 136 ± 2

---

ClPCc1cccs1 < ClP1CC12C=CCS2 < S/C=C\C=C=CPCl
0, 70 ± 2, 201 ± 2

---

CC12N=S1N2 < CC(=N)N=S < C=C(N)N=S < C=C([NH-])[NH+]=S < C=C([NH-])N=[SH+]
0, 38 ± 8, 55 ± 8, 108 ± 8, 188 ± 8